Loss of hydrogen bromide, calculated (gas phase, electronic energies; products apart; closed-shell steps only; from a machine-learned potential)

barrier, reaction energy in kcal/mol
O[C@@]1([SiH2]Br)O[C@@H]1F>>Br.O=CC(=O)[SiH2]F  20.4 ± 0.5  -11.8 ± 0.5
C=C(O)/C(=C/O)C(=O)Br>>Br.C=C(O)C(=C=O)C=O  23.6 ± 0.7  21.3 ± 0.7
CC/C(CF)=N\C(=S)Br>>Br.C/C=C(\CF)N=C=S  27.2 ± 0.7  4.0 ± 0.7
CCC(S)(Br)P(C)N>>Br.C/C=C(\S)P(C)N  36.8 ± 0.6  16.9 ± 0.6
CO[C@@](C)(O)[C@](C)(O)Br>>Br.COC(C)(O)C(C)=O  37.9 ± 0.7  12.8 ± 0.7
CC(Br)(C#N)CO>>Br.C/C(C#N)=C\O  57.5 ± 2.1  11.6 ± 0.5
C=C(CCBr)CPC>>Br.C=CC(=C)CPC  58.2 ± 0.6  18.5 ± 0.6
CC1(C)[C@@H](N)[C@]1(C)Br>>Br.C=C1C(N)C1(C)C  58.9 ± 0.6  31.8 ± 0.6
CCNCCBr>>Br.C=CNCC  60.6 ± 0.4  16.0 ± 0.5
O=C1C=C(Br)CC1Br>>Br.O=C1C=CC(Br)=C1  62.6 ± 0.6  24.5 ± 0.6
CC1ON=C(/C=C(\Cl)Br)[SiH2]1>>Br.CC1ON=C(C#CCl)[SiH2]1  79.2 ± 0.8  39.1 ± 0.8
CC(Cl)CBr>>Br.ClC1CC1  81.0 ± 0.4  31.4 ± 0.4